Calculated reaction energies (electronic energies, gas phase; products apart; ±0.6 kcal/mol)

reactant: CC1=NC2S[S+]3[C-](C1C)C23
product: CC#[N+][C@@H]([S-])[C@H]1S/C1=C\C
reaction energy: +24.4 kcal/mol

reactant: CC1=NC2S[S+]3[C-](C1C)C23
product: CC1=C2S[C@@H]2[C@@H]2SN2[C@@H]1C
reaction energy: +3.0 kcal/mol

reactant: CC1=NC2S[S+]3[C-](C1C)C23
product: C=C1NC2S[S+]3[C-](C1C)C23
reaction energy: +5.5 kcal/mol

reactant: CC[C@@H]1CC=N[C@@H]1O
product: CCC(C=O)CC=N
reaction energy: +7.9 kcal/mol

reactant: CC[C@@H]1CC=N[C@@H]1O
product: CCC1C=CN=C1.O
reaction energy: +14.4 kcal/mol

reactant: CC[C@@H]1CC=N[C@@H]1O
product: CCCC/C=N\C=O
reaction energy: +6.7 kcal/mol

reactant: CC[C@@H]1CC=N[C@@H]1O
product: CCC/C=C\N=C\O
reaction energy: +7.8 kcal/mol